Computed reactant, transition state and product (electronic energies, gas phase; from a machine-learned potential, ±0.6 kcal/mol)

C=C(C)/C=C\N=[N+]=[N-] → CC1=CC=NN=NC1 (ring closure (ring of 7))

Start (Å)
C 0.740 -0.253 0.919
C 1.612 0.764 0.849
N 1.608 1.893 -0.002
N 1.027 1.797 -1.089
N 0.544 1.847 -2.110
C -0.522 -0.439 0.190
C -0.803 -1.837 -0.284
C -1.397 0.558 0.007
H 1.009 -1.042 1.612
H 2.459 0.798 1.516
H -1.796 -1.911 -0.720
H -0.070 -2.147 -1.030
H -0.734 -2.542 0.546
H -2.328 0.387 -0.516
H -1.210 1.551 0.387

Saddle point (Å), 16.9 kcal/mol above the start
C 0.784 -0.315 0.844
C 1.518 0.844 1.004
N 1.480 1.987 0.254
N 1.025 1.819 -0.945
N 0.163 1.407 -1.620
C -0.401 -0.447 0.087
C -0.830 -1.823 -0.341
C -1.134 0.672 -0.281
H 1.147 -1.192 1.366
H 2.272 0.891 1.778
H -1.867 -1.832 -0.669
H -0.208 -2.185 -1.161
H -0.721 -2.526 0.484
H -2.056 0.546 -0.828
H -1.034 1.578 0.303

Product (Å), -1.9 kcal/mol from the start
C 0.810 -0.374 0.852
C 1.362 0.933 1.123
N 1.412 1.948 0.313
N 1.234 1.727 -1.045
N 0.222 1.199 -1.528
C -0.264 -0.503 0.043
C -0.901 -1.811 -0.292
C -0.812 0.745 -0.566
H 1.216 -1.230 1.374
H 1.771 1.126 2.108
H -1.953 -1.806 -0.007
H -0.860 -1.978 -1.368
H -0.404 -2.638 0.208
H -1.723 0.565 -1.126
H -0.971 1.522 0.187

Bond lengths, start to saddle to product (Å; atoms in order): N5-C8 3.15, 2.00, 1.48